Computed reactions, easiest found (electronic energies, gas phase; products apart; from a machine-learned potential, ±0.7 kcal/mol)

**CC(=O)CC(Br)CC(N)=O**

| product | barrier (kcal/mol) | reaction energy (kcal/mol) | kind |
|---|---|---|---|
| CC1=C[C@@H](Br)C[C@](N)(O)O1 | 40.4 | 15.3 |  |
| C[C@@]1(O)C[C@@H](Br)C=C(N)O1 | 40.5 | 16.5 |  |
| C[C@@]1(O)C[C@H](Br)C=C(N)O1 | 43.5 | 14.0 |  |
| CC(=O)CC(Br)CC(=N)O | 48.6 | 14.8 | [1,3] hydrogen shift |
| CC(=O)CC(CBr)C(N)=O | 72.4 | 0.0 |  |
| CC(=O)CC(Br)/C=C(/N)O | 72.5 | 23.1 | [1,3] hydrogen shift |
| CC(=O)CC(C)Br.N=C=O | 87.6 | 17.3 | loss of isocyanic acid |